Isomers by computed energy, kcal/mol (gas phase, no zero-point energy; best shapes found; ±0.6 kcal/mol)

| isomer | energy |
|---|---|
| Clp1[nH]cc/c1=N/Br | 0.0 |
| N#C/C=C\P(Br)NCl | 14.8 |
| N=P1(Cl)C=C/C1=N/Br | 30.0 |
| ClNP1C=C/C1=N/Br | 64.1 |
| ClN/P=C/C=C=NBr | 74.1 |

| isomer | energy |
|---|---|
| CN1CNC(=O)C1 | 0.0 |
| CN(C)CN=C=O | 8.1 |
| CN1CN=C(O)C1 | 10.2 |
| C=NC(O)/C=N/C | 28.0 |
| C=NCC(O)N=C | 31.1 |
| C[NH+]1[CH-]C(O)=NC1 | 46.9 |

| isomer | energy |
|---|---|
| CC[C@H]1NCO[C@H]1C=O | 0.0 |
| C=N[C@H](CC)[C@@H](O)C=O | 4.3 |
| CCC1NCOC=CO1 | 7.2 |

| isomer | energy |
|---|---|
| CCC(O)C(=O)NO | 0.0 |
| CC/C(O)=C(\O)NO | 20.1 |
| CC[C@H](O)[C@H](O)N=O | 26.2 |